Calculated reactions, lowest barriers found (gas phase, no zero-point energy; reactants and products apart; ±4 kJ/mol)

{
 "reactant": "C#N.O=C=CCc1ccccc1",
 "reactions_kj_mol": [
  {
   "product": "N=CC(=O)/C=C/c1ccccc1",
   "reaction_energy": -69,
   "barrier": 158,
   "type": "addition"
  },
  {
   "product": "C=NC(=O)/C=C\\c1ccccc1",
   "reaction_energy": -54,
   "barrier": 170,
   "type": "addition"
  },
  {
   "product": "C=NC(=O)/C=C/c1ccccc1",
   "reaction_energy": -76,
   "barrier": 170,
   "type": "addition"
  },
  {
   "product": "O=C=CCC1=C[C@H]2C=C[C@@H]1N=C2",
   "reaction_energy": 93,
   "barrier": 190,
   "type": "[4+2] cycloaddition"
  },
  {
   "product": "O=C=CCC1=C[C@H]2C=C[C@@H]1C=N2",
   "reaction_energy": 92,
   "barrier": 194,
   "type": "[4+2] cycloaddition"
  },
  {
   "product": "N#CC1(CC=C=O)C=CCC=C1",
   "reaction_energy": 29,
   "barrier": 222,
   "type": "addition"
  },
  {
   "product": "N#CC1C=CCC=C1CC=C=O",
   "reaction_energy": 26,
   "barrier": 226,
   "type": "addition"
  },
  {
   "product": "N#C[C@@H]1C=C[C@@H](CC=C=O)C=C1",
   "reaction_energy": 34,
   "barrier": 238,
   "type": "addition"
  }
 ]
}

{
 "reactant": "NPC(Cl)(CO)NP",
 "reactions_kj_mol": [
  {
   "product": "Cl.N/P=C(/CO)NP",
   "reaction_energy": 62,
   "barrier": 72,
   "type": "loss of hydrogen chloride"
  }
 ]
}

{
 "reactant": "C=CC/C=C\\N(C)C.[SiH4]",
 "reactions_kj_mol": [
  {
   "product": "C=CCC[CH-][N+](C)(C)[SiH3]",
   "reaction_energy": 144,
   "barrier": 180,
   "type": "addition"
  },
  {
   "product": "CN(C)/C=C\\CCC[SiH3]",
   "reaction_energy": -125,
   "barrier": 216,
   "type": "addition"
  },
  {
   "product": "CC([SiH3])C/C=C\\N(C)C",
   "reaction_energy": -120,
   "barrier": 230,
   "type": "addition"
  }
 ]
}

{
 "reactant": "C=CC(=C)OC.O=C=Cc1cccs1",
 "reactions_kj_mol": [
  {
   "product": "C=C(OC)[C@H]1CC(=O)[C@H]1c1cccs1",
   "reaction_energy": -104,
   "barrier": 72,
   "type": "[2+2] cycloaddition"
  },
  {
   "product": "C=C(OC)[C@H]1CC(=O)C=C2SC=C[C@H]21",
   "reaction_energy": -140,
   "barrier": 92,
   "type": "[4+2] cycloaddition"
  },
  {
   "product": "C=C(OC)[C@H]1C[C@@H]2C=CSC2=CC1=O",
   "reaction_energy": -139,
   "barrier": 125,
   "type": "[4+2] cycloaddition"
  },
  {
   "product": "C/C=C(\\CC(=C=O)c1cccs1)OC",
   "reaction_energy": -89,
   "barrier": 206,
   "type": "addition"
  }
 ]
}